Reactions found by calculation (gas phase, no zero-point energy; reactants and products apart; closed-shell steps only; from a machine-learned potential)

CC[C@@H:1](O)[C@@:2]1(N)C[O:3]1 → CC/[C:1](O)=[C:2](/N)C[OH:3] (rearrangement): broken C1-H4, C2-O3; formed O3-H4; ΔE -10.7 ± 0.6 kcal/mol, activation energy 41.2 ± 0.6 kcal/mol

CC[C@@H](O)[C@@:1]1([NH2:2])C[O:3]1 → CCC(O)[C:1](C[OH:3])=[NH:2] (rearrangement): broken C1-O3, N2-H4; formed O3-H4; ΔE -12.1 ± 0.6 kcal/mol, activation energy 56.2 ± 0.6 kcal/mol

CC[C@@H:1](O)[C@@:2]1(N)[CH2:3][O:4]1 → CC[CH:1](O)[CH2:3][C:2](N)=[O:4] (rearrangement): broken C1-C2, C3-O4; formed C1-C3; ΔE -40.0 ± 0.6 kcal/mol, activation energy 63.5 ± 2.1 kcal/mol

CC[C@H](O)[C@@:1]1([NH2:2])O[CH2:3]1 → CCC(O)[C:1](O[CH3:3])=[NH:2] (rearrangement): broken C1-C3, N2-H4; formed C3-H4; ΔE -14.4 ± 0.6 kcal/mol, activation energy 64.8 ± 2.1 kcal/mol

CC[C@@H](O)[C@@:1]1(N)[CH2:2][O:3]1 → CCC(O)/[C:1](N)=[CH:2]\[OH:3] (rearrangement): broken C1-O3, C2-H4; formed O3-H4; ΔE -7.5 ± 0.6 kcal/mol, activation energy 70.7 ± 0.6 kcal/mol

C[CH2:1][C@H:2]([C@@]1(N)CO1)[OH:3] → C/[CH:1]=[CH:2]/C1(N)CO1.[OH2:3] (loss of water): broken C1-H4, C2-O3; formed O3-H4; ΔE 14.0 ± 0.6 kcal/mol, activation energy 72.3 ± 0.6 kcal/mol

CCS[C:5]#[CH:4].N=N[C:1](F)([NH2:2])[Cl:3] → CCS[C:5]([Cl:3])=[CH2:4].N=N[C:1](F)=[NH:2] (exchange): broken C1-Cl3, N2-H6; formed Cl3-C5, H6-C4; ΔE -17.4 ± 0.8 kcal/mol, activation energy 35.9 ± 0.8 kcal/mol

NCC[CH:1]([NH2:2])[Cl:3] → NCC[CH:1]=[NH:2].[ClH:3] (loss of hydrogen chloride): broken C1-Cl3, N2-H4; formed Cl3-H4; ΔE 17.8 ± 0.4 kcal/mol, activation energy 25.2 ± 0.5 kcal/mol

NC[CH2:1][CH:2](N)[Cl:3] → NC/[CH:1]=[CH:2]/N.[ClH:3] (loss of hydrogen chloride): broken C1-H4, C2-Cl3; formed Cl3-H4; ΔE 21.0 ± 0.4 kcal/mol, activation energy 32.9 ± 0.4 kcal/mol

NC(Cl)[CH2:3][CH2:2][NH2:1] → NC(Cl)[CH:3]=[CH2:2].[NH3:1] (loss of ammonia): broken N1-C2, C3-H4; formed N1-H4; ΔE 16.7 ± 0.4 kcal/mol, activation energy 71.5 ± 0.4 kcal/mol

NC(Cc1c[cH:3]cc[cH:2]1)[SiH3:1] → N[C@@H]1CC2=C[CH2:3]C=C[C@H:2]2[SiH2:1]1 (rearrangement): broken Si1-H4; formed Si1-C2, C3-H4; ΔE 13.5 ± 0.7 kcal/mol, activation energy 63.3 ± 0.7 kcal/mol

[SiH3][CH:1]([CH2:2]c1ccccc1)[NH2:3] → [SiH3][CH:1]=[NH:3].c1ccc([CH3:2])cc1 (fragmentation): broken C1-C2, N3-H4; formed C2-H4; ΔE 21.8 ± 0.7 kcal/mol, activation energy 71.1 ± 2.1 kcal/mol

NC(Cc1c[cH:2]cc[cH:3]1)[SiH3:1] → N[C@H]1CC2=C[C@H:2](C=C[CH2:3]2)[SiH2:1]1 (rearrangement): broken Si1-H4; formed Si1-C2, C3-H4; ΔE 47.0 ± 0.8 kcal/mol, activation energy 71.7 ± 0.7 kcal/mol

N[CH:1]([CH2:2]c1cccc[cH:4]1)[SiH3:3] → C1=CC(=[CH2:2])[CH2:4]C=C1.N[CH:1]=[SiH2:3] (fragmentation): broken C1-C2, Si3-H5; formed C4-H5; ΔE 70.8 ± 0.7 kcal/mol, activation energy 79.9 ± 0.7 kcal/mol

[SiH3]C(C[c:2]1cccc[cH:3]1)[NH2:1] → [SiH3][C@H]1C[C@@H:2]2C=CC=C[C@H:3]2[NH:1]1 (rearrangement): broken N1-H4; formed N1-C3, C2-H4; ΔE 29.2 ± 0.7 kcal/mol, activation energy 88.3 ± 0.8 kcal/mol

CC[C@]1(C)S[C@@H]([SiH3])C[CH2:1]C1=[S:2] → CC[C@]1(C)S[C@@H]([SiH3])C[CH:1]=C1[SH:2] ([1,3] hydrogen shift): broken C1-H3; formed S2-H3; ΔE 3.9 ± 0.8 kcal/mol, activation energy 58.6 ± 0.8 kcal/mol

CC[C@]1(C)S[C@@H]([SiH3])[CH2:1][CH2:2][C:3]1=S → CC[C@](C)(S[C@@H]([SiH3])[CH:1]=[CH2:2])[CH:3]=S (rearrangement): broken C1-H4, C2-C3; formed C3-H4; ΔE 22.6 ± 0.8 kcal/mol, activation energy 65.2 ± 0.8 kcal/mol

CC[C@:1]1([CH3:2])S[C@@H]([SiH3])CC[C:3]1=S → CC[C:1](SC([SiH3])CC[CH:3]=S)=[CH2:2] (rearrangement): broken C1-C3, C2-H4; formed C3-H4; ΔE 24.3 ± 0.8 kcal/mol, activation energy 74.0 ± 0.8 kcal/mol

CC[C@@]1(C)C(=S)C[CH2:3][C@H:2]([SiH3])[S:1]1 → CCC(C)(C(=S)C/[CH:3]=[CH:2]/[SiH3])[SH:1] (rearrangement): broken S1-C2, C3-H4; formed S1-H4; ΔE 21.4 ± 0.8 kcal/mol, activation energy 80.4 ± 2.1 kcal/mol

C[C:1](Cl)(C(=[O:3])[OH:4])[F:2] → C[C:1]1(Cl)C(=[O:4])[O:3]1.[FH:2] (loss of hydrogen fluoride): broken C1-F2, O4-H5; formed C1-O3, F2-H5; ΔE 37.0 ± 0.5 kcal/mol, activation energy 45.2 ± 0.5 kcal/mol

C[C:1](F)(C(=[O:3])[OH:4])[Cl:2] → C[C:1]1(F)C(=[O:4])[O:3]1.[ClH:2] (loss of hydrogen chloride): broken C1-Cl2, O4-H5; formed C1-O3, Cl2-H5; ΔE 37.8 ± 0.5 kcal/mol, activation energy 47.2 ± 0.5 kcal/mol

O=C(O)[C:2](F)([CH3:1])[Cl:3] → O=C(O)[C:2](F)=[CH2:1].[ClH:3] (loss of hydrogen chloride): broken C1-H4, C2-Cl3; formed Cl3-H4; ΔE 17.9 ± 0.5 kcal/mol, activation energy 60.0 ± 0.5 kcal/mol

O=C(O)[C:2](Cl)([CH3:1])[F:3] → O=C(O)[C:2](Cl)=[CH2:1].[FH:3] (loss of hydrogen fluoride): broken C1-H4, C2-F3; formed F3-H4; ΔE 13.5 ± 0.5 kcal/mol, activation energy 67.1 ± 0.5 kcal/mol

C[C:1](Cl)([F:2])[C:3](=O)[OH:4] → C[C:1](Cl)([C:3](=O)[F:2])[OH:4] (rearrangement): broken C1-F2, C3-O4; formed C1-O4, F2-C3; ΔE 1.7 ± 0.5 kcal/mol, activation energy 96.8 ± 0.5 kcal/mol

C/C=N/C1=N[CH:1](C)[CH2:2][NH:3]C1 → C/C=N/C(C[N:3]=[CH2:2])=N/[CH2:1]C (rearrangement): broken C1-C2, N3-H4; formed C1-H4; ΔE 21.0 ± 0.7 kcal/mol, activation energy 110.6 ± 0.7 kcal/mol

C/[CH:1]=[C:2](/Cl)CN.OCNC[PH:3]S → C[CH2:1][C:2](Cl)(CN)[P:3](S)CNCO (addition): broken P3-H4; formed C1-H4, C2-P3; ΔE -26.9 ± 0.8 kcal/mol, activation energy 40.4 ± 0.8 kcal/mol

C/[CH:1]=[C:2](/Cl)CN.OCN[CH2:3]PS → C[C@H:1]([C@H:2](Cl)CN)[C@H:3](NCO)PS (addition): broken C3-H4; formed C1-C3, C2-H4; ΔE -22.7 ± 0.8 kcal/mol, activation energy 87.0 ± 0.8 kcal/mol

C/[CH:1]=[C:2](/Cl)CN.OCN[CH2:3]PS → C[CH2:1][C@:2](Cl)(CN)[C@H:3](NCO)PS (addition): broken C3-H4; formed C1-H4, C2-C3; ΔE -25.3 ± 0.8 kcal/mol, activation energy 90.2 ± 0.8 kcal/mol